Computed reactions, easiest found (gas phase, electronic energies; products apart; closed-shell steps only; from a machine-learned potential, ±0.7 kcal/mol)

From BrCCCc1cccs1

| product | barrier (kcal/mol) | reaction energy (kcal/mol) |
|---|---|---|
| Br.C=CCc1cccs1 | 60.4 | 23.0 |
| C=C1CC=CS1.C=CBr | 72.1 | 48.5 |
| Br[C@H]1CC[C@]12C=CCS2 | 82.0 | 25.1 |
| Br[C@H]1CC[C@@]12C=CCS2 | 82.1 | 23.3 |
| BrC[C@H]1C[C@]12C=CCS2 | 86.4 | 29.1 |
| S=CC=C=CCCCBr | 106.1 | 47.9 |
| C=C=CC(=S)CCCBr | 107.8 | 45.6 |

From COC(=O)CCC(Br)C=O

| product | barrier (kcal/mol) | reaction energy (kcal/mol) |
|---|---|---|
| COC1(O)CCC(Br)=CO1 | 45.0 | 13.8 |
| COC1=CC[C@H](Br)[C@H](O)O1 | 45.5 | 17.4 |
| Br.COC(=O)C/C=C/C=O | 58.9 | 18.0 |
| C=CC(=O)OC.O/C=C\Br | 63.0 | 32.2 |
| COC(=O)CC/C(Br)=C\O | 73.6 | 9.6 |
| CO.O=C=CCC(Br)C=O | 77.9 | 42.8 |
| C=O.O=CCCC(Br)C=O | 80.2 | 37.1 |
| C=O.O=CC(Br)CC[C]O | 109.7 | 88.5 |

From C[Si](C)(C)C(Br)CCC(N)=O

| product | barrier (kcal/mol) | reaction energy (kcal/mol) |
|---|---|---|
| C[Si](C)(C)C(Br)CCC(=N)O | 48.8 | 12.8 |
| CC(CCC(N)=O)[Si](C)(C)Br | 53.5 | -24.0 |
| C[Si](C)(C)CC(Br)CC(N)=O | 59.4 | 0.9 |
| CCC(Br)[Si](C)(C)C.N=C=O | 87.1 | 17.5 |
| C.C=[Si](C)C(Br)CCC(N)=O | 96.2 | 55.9 |
| C=CC(N)=O.C[Si](C)(C)CBr | 101.7 | 26.3 |